Calculated relative energies of isomers, kcal/mol (electronic energies, gas phase; best shapes found; from a machine-learned potential, ±0.7 kcal/mol)

C=C(C)[C@]1(O)CC[C@H](C)CO1  0.0
C=C(C)C(=O)CCC(C)CO  6.1
C[C@H]1CC[C@@]2(OC1)OC2(C)C  9.0
C=C(C)CCC(O)(O)C(=C)C  11.1

O=C(O)CC1C=NCSN1  0.0
N=C(/C=N\CS)CC(=O)O  8.6
C=N/C=C(/CC(=O)O)NS  12.1
C=NC/C(CC(=O)O)=[NH+]\[S-]  15.4

O=C(O)ONC=S  0.0
O=C1ONC(O)S1  0.8
NOC(=O)SC=O  4.8

CC[C@H]1OC(=O)O[C@@H]1NC  0.0
CC[C@H]1OC(=O)O[C@H]1NC  2.7
CCC(/C=N/C)OC(=O)O  8.0
C=NCC(CC)OC(=O)O  9.6
CCC1CN(C)OC(=O)O1  41.9
C/C=C/CN(C)OC(=O)O  44.4
CC/C=C/N(C)OC(=O)O  47.6
C/C=C\CN(C)OC(=O)O  48.1
CC/C=C\N(C)OC(=O)O  49.2
CCC(=O)CN(C)OC=O  50.9